Computed reactions, easiest found (gas phase, electronic energies; products apart; from a machine-learned potential)

From [C]1OC2CN12
  [C-]#[N+]CC=O   activation energy 12.4 ± 0.3 kcal/mol   energy change -71.7 ± 0.4 kcal/mol
  C=COC#N   activation energy 14.0 ± 0.3 kcal/mol   energy change -69.7 ± 0.4 kcal/mol
  C1=NC1.[C-]#[O+]   activation energy 32.2 ± 2.0 kcal/mol   energy change -52.3 ± 0.3 kcal/mol  (retro-[2+2] cycloaddition)
  [C]1CN=CO1   activation energy 38.9 ± 0.4 kcal/mol   energy change -42.8 ± 0.4 kcal/mol
  C=[N+]1[C]O[CH-]1   activation energy 42.1 ± 0.3 kcal/mol   energy change 27.1 ± 0.4 kcal/mol  (ring opening)

* * *

From C=C(NSC)/C(S)=N\OC
  C=C(NSC)C(=S)NOC   activation energy 31.4 ± 0.7 kcal/mol   energy change -2.6 ± 0.7 kcal/mol  ([1,3] hydrogen shift)
  C=S.CO/N=C(/S)C(C)=N   activation energy 42.3 ± 0.7 kcal/mol   energy change 15.9 ± 0.7 kcal/mol
  C=C(NSC)C(=N)S.C=O   activation energy 54.5 ± 2.1 kcal/mol   energy change -19.1 ± 0.7 kcal/mol  (loss of formaldehyde)

* * *

From CC1=CC(C=S)O1
  CC(=O)/C=C\C=S   activation energy 25.0 ± 0.5 kcal/mol   energy change -26.4 ± 0.5 kcal/mol  (ring opening)
  C#CC.O=CC=S   activation energy 73.1 ± 0.5 kcal/mol   energy change 19.8 ± 0.5 kcal/mol  (retro-[2+2] cycloaddition)